Lowest calculated barriers found (gas phase, no zero-point energy; relative to separate molecules; from a machine-learned potential, ±10 kJ/mol)

**C=C1[CH-][N+]#CC1.O=C=C=C=CCl**
→ [O-]C#C/C(=C/Cl)CC1=C[N+]#CC1: energy change -170 kJ/mol, barrier 26 kJ/mol